Calculated reaction path (gas phase, no zero-point energy; ±0.8 kcal/mol)

FC(F)(F)Oc1ccnc(Cl)n1 → O=c1ccnc(Cl)n1C(F)(F)F ([1,3] shift of a group)

14
reactant, positions in Å
C -1.41 -0.32 -0.49
C -2.07 -0.66 0.68
N -1.48 -0.64 1.88
C -0.21 -0.28 1.88
N 0.54 0.07 0.84
C -0.07 0.04 -0.32
Cl 0.58 -0.25 3.41
O 0.60 0.38 -1.46
C 1.92 0.75 -1.39
F 2.69 -0.22 -0.92
F 2.29 1.01 -2.63
F 2.10 1.83 -0.66
H -1.87 -0.33 -1.46
H -3.11 -0.95 0.66

14
transition state, 68.8 kcal/mol above the reactant
C -1.62 -0.35 -0.78
C -2.11 -0.64 0.46
N -1.39 -0.58 1.61
C -0.15 -0.21 1.48
N 0.42 0.10 0.31
C -0.26 0.05 -0.85
Cl 0.86 -0.10 2.86
O 0.45 0.38 -1.82
C 2.09 0.69 -0.55
F 2.75 -0.34 -0.08
F 2.68 1.01 -1.69
F 2.15 1.76 0.20
H -2.22 -0.41 -1.68
H -3.14 -0.95 0.58

14
product, +11.6 kcal/mol relative to the reactant
C -1.59 -0.32 -0.94
C -2.03 -0.60 0.29
N -1.25 -0.52 1.42
C -0.03 -0.15 1.26
N 0.56 0.18 0.04
C -0.23 0.10 -1.18
Cl 0.92 -0.06 2.69
O 0.22 0.37 -2.26
C 1.96 0.58 0.01
F 2.73 -0.39 0.49
F 2.37 0.85 -1.19
F 2.14 1.66 0.76
H -2.22 -0.39 -1.82
H -3.05 -0.92 0.47

Bond lengths, start to saddle to product (Å; atoms in order): O8-C9 1.37, 2.09, 2.87; N5-C9 2.71, 1.96, 1.46


C[C@]12C[C@H](C=C1N)[C@@H]2N → C[C@]1(C=N)CC=C[C@@H]1N

21
reactant, positions in Å
C 1.80 -0.83 0.51
C 0.63 -0.08 -0.06
C 0.71 0.88 -1.28
C -0.83 0.70 -1.26
C -1.18 1.30 0.10
C -0.21 0.79 0.89
N 0.15 1.00 2.21
C -0.51 -0.78 -0.85
N -1.41 -1.63 -0.12
H 2.47 -0.17 1.05
H 1.46 -1.61 1.19
H 2.37 -1.31 -0.29
H 1.20 0.43 -2.14
H 1.08 1.89 -1.09
H -1.46 0.94 -2.11
H -1.97 1.99 0.33
H -0.57 1.41 2.78
H 0.57 0.20 2.65
H -0.09 -1.35 -1.69
H -1.96 -1.07 0.52
H -2.06 -2.10 -0.75

21
transition state, 43.0 kcal/mol above the reactant
C 1.81 -0.66 0.49
C 0.53 -0.20 -0.19
C 0.63 0.83 -1.31
C -0.82 1.27 -1.31
C -1.30 1.25 -0.02
C -0.51 0.44 0.84
N -0.07 0.88 2.11
C -0.29 -1.29 -0.82
N -1.04 -1.92 0.06
H 2.24 0.16 1.06
H 1.60 -1.48 1.18
H 2.54 -1.01 -0.24
H 0.96 0.36 -2.24
H 1.31 1.66 -1.09
H -1.30 1.78 -2.13
H -2.19 1.77 0.31
H -0.53 1.72 2.43
H -0.11 0.17 2.83
H -0.26 -1.54 -1.87
H -1.25 -1.10 0.80
H -1.78 -2.51 -0.29

21
product, -15.9 kcal/mol relative to the reactant
C 1.66 -0.75 0.49
C 0.34 -0.30 -0.14
C 0.53 0.77 -1.23
C -0.76 1.54 -1.17
C -1.42 1.30 -0.04
C -0.65 0.36 0.86
N 0.07 1.15 1.87
C -0.31 -1.52 -0.76
N -1.04 -2.31 -0.08
H 2.17 0.11 0.93
H 1.48 -1.50 1.26
H 2.31 -1.19 -0.26
H 0.73 0.33 -2.21
H 1.38 1.42 -0.99
H -1.08 2.23 -1.94
H -2.35 1.75 0.26
H -0.56 1.83 2.28
H 0.37 0.55 2.63
H -0.07 -1.70 -1.81
H -1.28 -0.41 1.30
H -1.34 -3.09 -0.65

Changing bonds at start, saddle and product (Å; atoms numbered as listed): C4-C8 1.57, 2.66, 3.12; N9-H20 1.01, 1.12, 2.37; C6-H20 2.58, 1.71, 1.09